Calculated relative energies of isomers, kcal/mol (electronic energies, gas phase; best shapes found; machine-learned potential, ±0.6 kcal/mol)

| isomer | energy |
|---|---|
| C=C1CCCN=C1C | 0.0 |
| C=C1CCCNC1=C | 7.7 |
| C=C1NC[C@@H]2C[C@]12C | 12.8 |
| C1CNC2=C(C1)CC2 | 17.0 |
| C=CCC(=C)C(=C)N | 21.1 |
| C=NC(=C)C(=C)CC | 24.3 |
| CC12CCCN=C1C2 | 35.8 |